[4+2] cycloaddition, calculated (electronic energies, gas phase; relative to separate molecules; closed-shell steps only; machine-learned potential, ±0.9 kcal/mol)

barrier, reaction energy in kcal/mol
C=P.FC(F)(F)c1ccc([SiH2]Cl)cc1 → FC(F)(F)C1=C[C@@H]2CP[C@H]1C=C2[SiH2]Cl: 16.5, -12.7
C1=CCC=C1.Cl[SiH2]c1cccs1 → Cl[SiH2][C@@]12SC=C[C@@H]1[C@H]1C=C[C@@H]2C1: 25.1, -7.3
C=C[SiH2]Cl.Nc1ccccc1 → N[C@]12C=C[C@H](C=C1)C[C@@H]2[SiH2]Cl: 32.7, 4.2
C1=CCC=C1.Cl[SiH2]Oc1ccccc1 → Cl[SiH2]OC1=C[C@@H]2[C@H](C=C1)[C@H]1C=C[C@@H]2C1: 35.6, 4.4
C=CC(=C)C.Cl[SiH2]c1ccccc1 → C=C(C)[C@@H]1C[C@H]2C=C[C@]1([SiH2]Cl)C=C2: 36.1, 7.9
C#N.N#Cc1ccc([SiH2]Cl)cc1 → Cl[SiH2]C1=CC2N=CN=C=C2C=C1: 64.1, 57.7